Calculated reactions (electronic energies, gas phase; closed-shell steps only)

# CSN1CN=CC1(C)CN

| product | barrier (kcal/mol) |
|---|---|
| C=N.CSN1CNC=C1C | 53.2 ± 0.7 |
| C=S.CC1(CN)C=NCN1 | 55.6 ± 0.7 |
| C=NC(CN)/C(C)=N/SC | 61.0 ± 0.7 |
| CN.CSn1cncc1C | 62.3 ± 2.1 |
| CSN1CN[C@H]2NC[C@]21C | 66.9 ± 0.7 |
| C.CSn1cncc1CN | 68.6 ± 0.7 |
| C#[N+][CH-]C(C)(CN)NSC | 73.4 ± 0.7 |

* * *

# FC1=CCCN2SOOCC12

| product | barrier (kcal/mol) |
|---|---|
| O=S1OCC2C(F)=CCCN21 | 6.7 ± 0.8 |

* * *

# CCCC1SNCC1=O

| product | barrier (kcal/mol) |
|---|---|
| CCCC(=S)C(=O)CN | 57.8 ± 0.6 |
| CCCC1SNC=C1O | 73.8 ± 0.6 |
| CCC[C@H]1SN2C[C@]12O | 77.6 ± 0.6 |